Calculated reactions, lowest barriers found (electronic energies, gas phase; reactants and products apart; closed-shell steps only)

{"reactant": "CC(C)(N)C(F)C#CN", "reactions_kcal_mol": [{"product": "C=C(C)N.NC=C=CF", "barrier": 66.2, "reaction_energy": 23.0, "error": 0.6}, {"product": "CC1(C)NC(N)=CC1F", "barrier": 70.8, "reaction_energy": -37.5, "error": 0.7}, {"product": "CC(C)=N.N[C]/C=C\\F", "barrier": 72.6, "reaction_energy": 35.9, "error": 2.1}, {"product": "CC(C)(N)C(F)C=C=N", "barrier": 75.1, "reaction_energy": -10.2, "error": 0.7}, {"product": "C=C(C)C(F)C#CN.N", "barrier": 75.2, "reaction_energy": 19.7, "error": 0.6, "type": "loss of ammonia"}]}

* * *

{"reactant": "N=C1[C@H](O)[C@]2(F)C[C@H]12", "reactions_kcal_mol": [{"product": "N=C1C=C(F)CC1O", "barrier": 58.6, "reaction_energy": -36.9, "error": 2.1}, {"product": "NC1=C(O)[C@]2(F)C[C@H]12", "barrier": 79.1, "reaction_energy": 12.3, "error": 0.6, "type": "[1,3] hydrogen shift"}, {"product": "N=C(C=O)[C@H]1C[C@@H]1F", "barrier": 82.4, "reaction_energy": -14.4, "error": 0.6}, {"product": "N#CC(O)C1(F)CC1", "barrier": 86.0, "reaction_energy": -19.1, "error": 0.6}]}

* * *

{"reactant": "CC1=C2C(=N)CCC12", "reactions_kcal_mol": [{"product": "C=C1C2=C(N)CCC12", "barrier": 44.7, "reaction_energy": 5.8, "error": 0.6, "type": "[1,5] hydrogen shift"}, {"product": "C=CC1=CCCC1=N", "barrier": 58.1, "reaction_energy": -49.5, "error": 0.6}, {"product": "C=C.CC1=CC1=C=N", "barrier": 62.5, "reaction_energy": 48.9, "error": 0.6, "type": "retro-[4+2] cycloaddition"}, {"product": "C=C1C=C1C(=N)CC", "barrier": 84.9, "reaction_energy": 6.0, "error": 0.6}, {"product": "CC1=C2[C@]13CC[C@@]23N", "barrier": 95.4, "reaction_energy": 34.9, "error": 0.6}]}

* * *

{"reactant": "CC1(O)C=C1.OC#CCP", "reactions_kcal_mol": [{"product": "C[C@]1(O)C[C@@H]1C(=C=O)CP", "barrier": 9.8, "reaction_energy": -76.5, "error": 0.7, "type": "addition"}, {"product": "CC1(O/C(O)=C/CP)C=C1", "barrier": 42.1, "reaction_energy": -45.5, "error": 0.7, "type": "addition"}, {"product": "CC1(OC([C]O)CP)C=C1", "barrier": 54.4, "reaction_energy": 2.9, "error": 0.7, "type": "addition"}]}